Lowest calculated barriers found (electronic energies, gas phase; products apart; ±0.5 kcal/mol)

# C[C@H]1C(=O)[C@@]1(C)F
  C/C=C(/C)F.[C-]#[O+]   barrier 27.8 kcal/mol, ΔE -26.1 kcal/mol
  C=C1C(=O)C1C.F   barrier 67.9 kcal/mol, ΔE +19.3 kcal/mol